Calculated reactions, lowest barriers found (gas phase, no zero-point energy; relative to separate molecules; products apart, ions in contact; closed-shell steps only; from a machine-learned potential)

{
 "reactant": "C=C(CC)C(C)/C(Cl)=C\\O",
 "reactions_kj_mol": [
  {
   "product": "C=C(CC)[C@@H](C)[C@H](Cl)C=O",
   "reaction_energy": -28,
   "barrier": 271,
   "error": 3,
   "type": "[1,3] hydrogen shift"
  },
  {
   "product": "C.C=C(/C=C(/Cl)C=O)CC",
   "reaction_energy": 45,
   "barrier": 283,
   "error": 3,
   "type": "loss of methane"
  },
  {
   "product": "C.C=C(/C=C(\\Cl)C=O)CC",
   "reaction_energy": 31,
   "barrier": 285,
   "error": 3,
   "type": "loss of methane"
  }
 ]
}

{
 "reactant": "ClC1=CCSC1.O=C=C1CC1O",
 "reactions_kj_mol": [
  {
   "product": "O=C=C(/C=C\\O)[C@@H]1CSC[C@H]1Cl",
   "reaction_energy": -189,
   "barrier": 165,
   "error": 4
  },
  {
   "product": "O=C=C(/C=C\\O)C1(Cl)CCSC1",
   "reaction_energy": -194,
   "barrier": 184,
   "error": 4
  },
  {
   "product": "O=C=C1C[C@@H]1O[C@@]1(Cl)CCSC1",
   "reaction_energy": -82,
   "barrier": 216,
   "error": 4,
   "type": "addition"
  },
  {
   "product": "O=C=C1C[C@@H]1O[C@H]1CSC[C@@H]1Cl",
   "reaction_energy": -68,
   "barrier": 226,
   "error": 4,
   "type": "addition"
  }
 ]
}

{
 "reactant": "N=NC(N)(F)Cl.O/N=C1\\CC1S",
 "reactions_kj_mol": [
  {
   "product": "N=[NH+]C(N)(F)Cl.O/N=C1\\CC1[S-]",
   "reaction_energy": 72,
   "barrier": 115,
   "error": 4,
   "type": "hydrogen transfer between molecules"
  }
 ]
}

{
 "reactant": "BCC(C=C)(C=C)CO",
 "reactions_kj_mol": [
  {
   "product": "BC/C(C=C)=C/C.C=O",
   "reaction_energy": 52,
   "barrier": 187,
   "error": 3,
   "type": "loss of formaldehyde"
  },
  {
   "product": "BC[C@@]1(CO)[C@@H]2CC[C@@H]21",
   "reaction_energy": 44,
   "barrier": 263,
   "error": 9
  },
  {
   "product": "BC[C@@]1(C=C)CO[C@@H]1C",
   "reaction_energy": 17,
   "barrier": 290,
   "error": 3
  },
  {
   "product": "BC[C@@]1(C=C)CO[C@H]1C",
   "reaction_energy": 21,
   "barrier": 294,
   "error": 3
  },
  {
   "product": "BCC1(C=C)CCOC1",
   "reaction_energy": -42,
   "barrier": 311,
   "error": 3
  },
  {
   "product": "BCC(C=C)C=C.C=O",
   "reaction_energy": 85,
   "barrier": 380,
   "error": 3,
   "type": "loss of formaldehyde"
  }
 ]
}

{
 "reactant": "COP(C)(=[O+]C)[BH-](CO)C1=CS1",
 "reactions_kj_mol": [
  {
   "product": "COP(C)(=[O+]C)[BH-](C=C=S)CO",
   "reaction_energy": -92,
   "barrier": 109,
   "error": 9
  },
  {
   "product": "C=P(OC)(OC)[BH-](CO)C1=[S+]C1",
   "reaction_energy": 147,
   "barrier": 206,
   "error": 4,
   "type": "[1,5] hydrogen shift"
  },
  {
   "product": "COP(OC)C12[BH-](CO)[S+]1C2C",
   "reaction_energy": -71,
   "barrier": 331,
   "error": 4
  }
 ]
}

{
 "reactant": "CNN(C)CS",
 "reactions_kj_mol": [
  {
   "product": "CN[NH+](C)C[S-]",
   "reaction_energy": 71,
   "barrier": 131,
   "error": 2,
   "type": "[1,3] hydrogen shift"
  },
  {
   "product": "C=NCS.CN",
   "reaction_energy": 1,
   "barrier": 297,
   "error": 2,
   "type": "loss of methylamine"
  },
  {
   "product": "CN[NH+](C)[CH-]S",
   "reaction_energy": 237,
   "barrier": 331,
   "error": 2,
   "type": "[1,2] hydrogen shift"
  },
  {
   "product": "C=S.CNNC",
   "reaction_energy": 115,
   "barrier": 357,
   "error": 2
  }
 ]
}